Easiest reactions found, calculated (gas phase, electronic energies; products apart)

**CC(C)C(C)(O)O**
- CC(=O)C(C)C.O: barrier 1.95 ± 0.01 eV   ΔE = 0.35 ± 0.01 eV
- C=C(O)C(C)C.O: barrier 2.88 ± 0.01 eV   ΔE = 0.83 ± 0.01 eV
- CC(C)=C(C)O.O: barrier 2.98 ± 0.01 eV   ΔE = 0.82 ± 0.01 eV
- C.CC(C)C(=O)O: barrier 3.42 ± 0.01 eV   ΔE = -0.17 ± 0.01 eV
- CC(=O)O.CCC: barrier 3.47 ± 0.01 eV   ΔE = -0.04 ± 0.01 eV
- C[C@H]1C[C@]1(C)O.O: barrier 4.05 ± 0.01 eV   ΔE = 1.32 ± 0.01 eV

---

**C=CCCC(O)(O)c1ccc(Cl)cc1**
- C=CCCC(=O)c1ccc(Cl)cc1.O: barrier 1.97 ± 0.04 eV   ΔE = 0.25 ± 0.04 eV
- OC1(O)CC[C@H]2C[C@@H]3C=C(Cl)[C@H]2C=C31: barrier 2.44 ± 0.04 eV   ΔE = 1.43 ± 0.04 eV
- C=C1CCC(O)(O)C2=CC1C(Cl)=CC2: barrier 3.54 ± 0.04 eV   ΔE = 1.86 ± 0.04 eV

---

**CC(O)(O)C1CC1**
- CC(=O)C1CC1.O: barrier 1.92 ± 0.01 eV   ΔE = 0.25 ± 0.01 eV
- C=C(O)C1CC1.O: barrier 2.92 ± 0.01 eV   ΔE = 0.84 ± 0.01 eV
- CC(O)=C1CC1.O: barrier 3.21 ± 0.01 eV   ΔE = 1.25 ± 0.01 eV
- C1CC1.CC(=O)O: barrier 3.33 ± 0.01 eV   ΔE = 0.04 ± 0.01 eV
- C.O=C(O)C1CC1: barrier 3.42 ± 0.01 eV   ΔE = -0.22 ± 0.01 eV

---

**OC(O)(CBr)c1cccs1**
- O.O=C(CBr)c1cccs1: barrier 2.00 ± 0.03 eV   ΔE = 0.32 ± 0.03 eV
- O=C(O)CBr.c1ccsc1: barrier 3.12 ± 0.03 eV   ΔE = 0.19 ± 0.03 eV
- CBr.O=C(O)c1cccs1: barrier 3.24 ± 0.03 eV   ΔE = -0.09 ± 0.03 eV
- O[C@]1(CBr)O[C@@]12C=CCS2: barrier 3.78 ± 0.03 eV   ΔE = 1.40 ± 0.03 eV

---

**OC(O)CC(F)(F)F**
- O.O=CCC(F)(F)F: barrier 2.04 ± 0.02 eV   ΔE = 0.52 ± 0.02 eV
- O.O/C=C/C(F)(F)F: barrier 2.94 ± 0.02 eV   ΔE = 0.81 ± 0.02 eV
- F.OC(O)C=C(F)F: barrier 3.28 ± 0.02 eV   ΔE = 1.40 ± 0.02 eV
- CC(F)(F)F.O=CO: barrier 3.41 ± 0.02 eV   ΔE = -0.11 ± 0.02 eV
- O=C(O)CC(F)(F)F.[H][H]: barrier 3.77 ± 0.03 eV   ΔE = 0.46 ± 0.02 eV

---

**CC(O)(O)C[Si](C)(C)C**
- C=C(C)O.C[Si](C)(C)O: barrier 1.99 ± 0.03 eV   ΔE = -0.25 ± 0.03 eV
- CC(=O)C[Si](C)(C)C.O: barrier 2.00 ± 0.03 eV   ΔE = 0.22 ± 0.03 eV
- C/C(O)=C\[Si](C)(C)C.O: barrier 2.78 ± 0.03 eV   ΔE = 0.71 ± 0.03 eV
- C=C(O)C[Si](C)(C)C.O: barrier 2.90 ± 0.03 eV   ΔE = 0.80 ± 0.03 eV
- CC(=O)O.C[Si](C)(C)C: barrier 3.28 ± 0.03 eV   ΔE = -0.13 ± 0.03 eV
- C.C[Si](C)(C)CC(=O)O: barrier 3.38 ± 0.03 eV   ΔE = -0.28 ± 0.03 eV
- C.C[Si](C)=CC(C)(O)O: barrier 4.04 ± 0.03 eV   ΔE = 2.13 ± 0.03 eV
- CC[Si](C)(C)C(C)(O)O: barrier 5.73 ± 0.09 eV   ΔE = 0.50 ± 0.03 eV

---

**CC(=O)OCC(O)(O)OC(F)(F)F**
- CC(=O)OCC(=O)O.F.O=C(F)F: barrier 1.13 ± 0.04 eV   ΔE = 0.32 ± 0.04 eV
- CC(=O)OCC(=O)O.OC(F)(F)F: barrier 1.47 ± 0.04 eV   ΔE = -0.09 ± 0.04 eV
- C[C@]1(O)OC[C@](O)(OC(F)(F)F)O1: barrier 1.91 ± 0.04 eV   ΔE = 0.45 ± 0.04 eV
- CC(=O)OCC(=O)OC(F)(F)F.O: barrier 2.06 ± 0.04 eV   ΔE = 0.27 ± 0.04 eV
- CC=O.O=CC(O)(O)OC(F)(F)F: barrier 3.44 ± 0.04 eV   ΔE = 1.57 ± 0.04 eV

---

**CC#CCC(O)(O)B(O)O**
- C=C=CC.O=C(O)B(O)O: barrier 1.65 ± 0.03 eV   ΔE = 0.11 ± 0.03 eV
- CC#CCC(=O)B(O)O.O: barrier 1.89 ± 0.03 eV   ΔE = 0.44 ± 0.03 eV